Isomers, calculated energies in kcal/mol (electronic energies, gas phase; best shapes found)

| isomer | energy |
|---|---|
| CC#CC#C/C(F)=N/N | 0.0 |
| C=C=C=C=C/C(F)=N/N | 5.6 ± 0.7 |
| CC#CC=C=C(F)N=N | 18.1 ± 0.6 |
| CC#CC1=C(F)C/1=N\N | 35.9 ± 0.6 |

---

| isomer | energy |
|---|---|
| COC(=O)C1=CCC(Br)CCO1 | 0.0 |
| C=CC(OC/C=C/Br)C(=O)OC | 28.4 ± 0.8 |
| C=C/C(OC/C=C/Br)=C(\O)OC | 51.0 ± 0.8 |

---

| isomer | energy |
|---|---|
| CC1=C(F)CC1C | 0.0 |
| C[C@H]1C=C(F)[C@@H]1C | 2.7 ± 0.5 |
| C=C1[C@@H](C)C[C@@H]1F | 3.1 ± 0.5 |
| C[C@H]1[C@H]2[C@H](F)[C@]21C | 21.3 ± 0.5 |

---

| isomer | energy |
|---|---|
| N=C=C(O)N=C=S | 0.0 |
| N#C/C(O)=C1\NS1 | 13.8 ± 0.5 |
| N=C=C(O)C1=NS1 | 31.9 ± 0.5 |
| N=C1SN=C=C1O | 33.4 ± 2.1 |
| [NH2+]=C=C([O-])C1=NS1 | 47.1 ± 0.5 |

---

| isomer | energy |
|---|---|
| CNC1=CCC(CS)=C1C | 0.0 |
| C/N=C1/CC/C(=C\S)C1C | 4.1 ± 0.7 |
| CNC1=CC/C(=C\S)C1C | 4.1 ± 0.7 |

---

| isomer | energy |
|---|---|
| N/C=C(\O)C1=CC=CC1 | 0.0 |
| C=C1CC(=C)/C(=C/N)O1 | 10.9 ± 0.7 |
| C#CC/C(C)=C(\O)C=N | 34.5 ± 0.6 |
| C#CCC(=C)/C(O)=C/N | 36.1 ± 0.6 |
| C#CC/C(C)=C(/[O-])C=[NH2+] | 48.9 ± 0.7 |